Lowest calculated barriers found (gas phase, no zero-point energy; reactants and products apart; closed-shell steps only)

reaction, reaction energy, barrier (kcal/mol)
C=C(O)CCC1(C)CN1>>C=C(O)CC/C(C)=[NH+]\[CH2-]  22.4 ± 0.6  51.5 ± 0.7
C=C(O)CCC1(C)CN1>>C=C=O.CCC1(C)CN1  16.8 ± 0.6  91.4 ± 0.6
C=C(O)CCC1(C)CN1>>C=C(O)C/C=C(/C)NC  -7.2 ± 0.6  97.9 ± 0.6
C=C1C/C1=C\CO>>C=C=C(C)/C=C/O  -21.9 ± 0.3  55.1 ± 2.0
C#CC1(ON)[SiH2]S1>>C#CC(=S)[SiH2]ON  -21.9 ± 0.5  36.0 ± 0.5
C#CC1(ON)[SiH2]S1>>C=C=C1[SiH2]S1.N=O  22.7 ± 0.5  46.0 ± 0.6
C/N=C1/SCN2NN12.C=NC=O>>C=N[C@H](O)[C@@]1(N=C)SCN2NN21  -8.8 ± 0.8  39.0 ± 0.8
C/N=C1/SCN2NN12.C=NC=O>>C/N=C1/SC(C/N=C\O)N2NN12  -24.3 ± 0.9  44.9 ± 0.9
C#CCCCl.N#CSCC=O>>N=C(C=C=CCCl)SCC=O  -17.8 ± 0.8  30.4 ± 0.8
C#CCCCl.N#CSCC=O>>O=CCS/C=N/C=C=CCCl  -10.0 ± 0.8  39.5 ± 0.8
C#CCCCl.N#CSCC=O>>N#CSC1CC=C(CCCl)O1  -44.4 ± 0.8  61.0 ± 2.1
C#CCCCl.N#CSCC=O>>N#CSC/C=C(\C=O)CCCl  -42.8 ± 0.8  64.4 ± 0.8
CCP(N)/C(O)=C/SC>>C=C.CSC/C(O)=P\N  36.3 ± 0.6  56.8 ± 0.6
CCP(N)/C(O)=C/SC>>CCP(=[NH2+])=C([O-])CSC  -4.5 ± 0.6  62.2 ± 0.7
CCP(N)/C(O)=C/SC>>C.CCP(=[NH2+])=C([O-])C=S  15.2 ± 0.6  62.6 ± 0.6
CCP(N)/C(O)=C/SC>>CCP=N.CS/C=C\O  31.1 ± 0.6  81.2 ± 0.6
CCP(N)/C(O)=C/SC>>CSCC1(O)CCP1N  3.3 ± 0.6  97.5 ± 0.6
O=C=C1NC1Br.ON1C=NC1>>O=C([C@@H]1N=CN1O)[C@H]1N[C@@H]1Br  -47.9 ± 0.8  44.5 ± 0.8
O=C=C1NC1Br.ON1C=NC1>>O=C([C@H]1C=N1)N1CN(O)[C@@H]1Br  -48.0 ± 0.8  46.0 ± 0.8
O=C1N2NC12Cl.SC1(S)CC1>>N=C(Cl)/C([O-])=N/[SH+]C1(S)CC1  -63.1 ± 0.8  9.1 ± 0.8